Computed reactions, easiest found (electronic energies, gas phase; reactants and products apart; closed-shell steps only)

Cn1[nH]onc(N)[nH]1.NC[Si]1(N)CN1

| product | barrier (kJ/mol) | reaction energy (kJ/mol) |
|---|---|---|
| CCN[Si](N)(CN)n1[nH]onc(N)[nH]1 | 236 ± 4 | -250 ± 4 |

CC(C)(C)OC(=O)C(N)CBr

| product | barrier (kJ/mol) | reaction energy (kJ/mol) |
|---|---|---|
| C=C(C)C.NC(CBr)C(=O)O | 197 ± 3 | 76 ± 3 |
| CC(C)(C)OC(=O)C([NH3+])[CH-]Br | 283 ± 3 | 250 ± 3 |
| CC(C)(C)O[C@@]1(O)N[C@H]1CBr | 288 ± 3 | 160 ± 3 |
| CC(C)(C)O.O=C1NC1CBr | 326 ± 3 | 219 ± 3 |
| CC(C)(C)O[C@@]1(O)[C@@H](N)[C@@H]1Br | 355 ± 3 | 173 ± 3 |

C=C/C(=N\CC)OCC

| product | barrier (kJ/mol) | reaction energy (kJ/mol) |
|---|---|---|
| C/C=N/C(=C\C)OCC | 163 ± 3 | 9 ± 3 |
| C/C=N\C(=C/C)OCC | 169 ± 3 | 28 ± 3 |
| C=N/C(=C\CC)OCC | 302 ± 3 | 34 ± 3 |

C=N[C@@H]1C[C@H](F)O[Si@@H](C)C1

| product | barrier (kJ/mol) | reaction energy (kJ/mol) |
|---|---|---|
| C=N[C@H](CC=O)C[Si@H](C)F | 136 ± 3 | -23 ± 3 |
| C=N[C@H](/C=C/F)C[Si@H](C)O | 347 ± 3 | 73 ± 3 |
| C=[N+]1[C@H](CCF)C[Si@]1(C)[O-] | 377 ± 3 | 45 ± 3 |
| C=C(F)O[SiH](C)C/C=N/C | 432 ± 3 | 61 ± 3 |

CSC#CSNN

| product | barrier (kJ/mol) | reaction energy (kJ/mol) |
|---|---|---|
| CSC=C=S.N=N | 138 ± 2 | 22 ± 2 |

CC(C)COC[S+]1[BH2-]S1

| product | barrier (kJ/mol) | reaction energy (kJ/mol) |
|---|---|---|
| B1SS1.COCC(C)C | 191 ± 3 | 18 ± 3 |
| B=S.CC(C)COCS | 230 ± 9 | 22 ± 3 |
| CC(C)CO/C=[S+]/[BH2-]S | 255 ± 9 | 10 ± 3 |
| CC(C)CO/C=[S+]\[BH2-]S | 285 ± 9 | 23 ± 3 |
| C=C(C)C.OC[S+]1[BH2-]S1 | 302 ± 3 | 58 ± 3 |

C[C@@](Cl)(CO)[C@H]1CCOC1

| product | barrier (kJ/mol) | reaction energy (kJ/mol) |
|---|---|---|
| C=C(CO)C1CCOC1.Cl | 225 ± 3 | 96 ± 3 |
| C=C(CCO)C(C)(Cl)CO | 366 ± 3 | 45 ± 3 |
| C[C@H](CC=O)[C@](C)(Cl)CO | 372 ± 9 | -9 ± 3 |
| CC[C@@H](C=O)[C@](C)(Cl)CO | 377 ± 9 | -4 ± 3 |
| C[C@]1(Cl)[C@H](CO)CC[C@H]1O | 394 ± 9 | -43 ± 3 |
| C=O.C[C@H](Cl)[C@H]1CCOC1 | 407 ± 3 | 89 ± 3 |

CC1=C(CS)C1.CN=C=CC=O

| product | barrier (kJ/mol) | reaction energy (kJ/mol) |
|---|---|---|
| C/N=C1\C=CO[C@@]2(C)C[C@@]12CS | 83 ± 4 | -259 ± 4 |
| C/N=C1/C=CO[C@@]2(CS)C[C@@]12C | 87 ± 4 | -231 ± 4 |
| C=C1C[C@@]1(CS)[C@H](O)C=C=NC | 130 ± 4 | -82 ± 4 |
| CN=C=CCOC1(C)C=C1CS | 170 ± 4 | 1 ± 4 |

O=NC(O)F.OC1(Br)CS1

| product | barrier (kJ/mol) | reaction energy (kJ/mol) |
|---|---|---|
| O=C(Br)CS.O=NC(O)F | 57 ± 3 | -75 ± 3 |

CC1=CC(C[SiH3])CCC1

| product | barrier (kJ/mol) | reaction energy (kJ/mol) |
|---|---|---|
| C=C.C=C(C)/C=C/C[SiH3] | 275 ± 3 | 177 ± 3 |
| C=[SiH2].CC1C=CCCC1 | 285 ± 3 | 184 ± 3 |
| C[C@@H]1CCC[C@H]2C[SiH2][C@H]21 | 300 ± 3 | -11 ± 3 |

N=C1CNNC1Cl

| product | barrier (kJ/mol) | reaction energy (kJ/mol) |
|---|---|---|
| Cl.N=C1[CH-][NH+]=NC1 | 87 ± 2 | 85 ± 2 |
| [NH-]C1=C(Cl)N[NH2+]C1 | 278 ± 2 | 232 ± 2 |
| [NH-]C1=CN[NH2+]C1Cl | 299 ± 2 | 247 ± 2 |
| C=C(N)C(Cl)N=N | 306 ± 9 | 43 ± 2 |
| NC1=CNNC1Cl | 348 ± 2 | -5 ± 2 |
| N[C@@]12CN1N[C@@H]2Cl | 384 ± 2 | 123 ± 2 |
| N#CCNNCCl | 415 ± 2 | 1 ± 2 |

CCB(C[C@@H]1C[C@@H]1Cl)[C@@H](C)N

| product | barrier (kJ/mol) | reaction energy (kJ/mol) |
|---|---|---|
| CC[B-]1(CC2CC2Cl)CC1[NH3+] | 266 ± 3 | 127 ± 3 |
| CCB(C/C(C)=C\Cl)C(C)N | 275 ± 9 | -51 ± 3 |
| C=C(CCl)CB(CC)C(C)N | 305 ± 3 | -37 ± 3 |